Addition, calculated barrier and reaction energy (electronic energies, gas phase; relative to separate molecules; from a machine-learned potential)

(barrier, reaction energy; kcal/mol)
CC1CC=C1O.S=CC(Br)C1=NON1 → CC1=C(O)[C@@H]([C@H](S)[C@H](Br)C2=NON2)C1: 4.2 ± 1.0, -31.0 ± 1.0
CSN=C=O.PC(=S)C1=CN1 → CS/N=C(\[O-])C1[NH+]=C1C(P)=S: 13.3 ± 0.8, -16.9 ± 2.1
C/C=C(/C)NN.S=C1OSS1 → C/C(=N\N)[C@@H](C)S[C@H]1OSS1: 26.5 ± 0.8, -14.0 ± 0.8
CCNN=O.CN(C)CC=S → CC/N=N/OSCCN(C)C: 36.4 ± 0.8, -6.7 ± 0.8
C=CC#CNC.C=COC(N)O → C=CO[C@@H](N)O[C@@H](C)C#CNC: 49.4 ± 0.9, -14.8 ± 0.8
C1=C2SC2CC1.N=C1C=NCO1 → N[C@@]1([C@@H]2CCC3=C2S3)C=NCO1: 52.6 ± 0.8, +4.8 ± 0.8